Easiest reactions found, calculated (electronic energies, gas phase; products apart; ±0.6 kcal/mol)

reaction, barrier, reaction energy (kcal/mol)
O=NC#CC1SCC1=O >> C=C=O.O=NC#CC=S  48  29
O=NC#CC1SCC1=O >> O=C1CSC1=C=C=NO  50  -19
O=NC#CC1SCC1=O >> O=C1CSC=C=C=NO1  54  -16
O=NC#CC1SCC1=O >> N#CC1=CC(=O)CS1=O  70  -81
O=NC#CC1SCC1=O >> O=NC#CC1=C(O)CS1  72  4